[1,4] shift of a group, calculated (gas phase, electronic energies; closed-shell steps only; machine-learned potential)

(barrier, reaction energy; kcal/mol)
C=C(N)NSCC>>CCC/C(N)=[NH+]\[S-]  58.7 ± 0.5  -3.6 ± 0.5
C#CC(=O)C(C)(N)Cl>>CC(=[NH2+])C([O-])=C=CCl  34.7 ± 0.6  17.1 ± 0.6
BC1=C(C)CO1>>C=C(C)C1=[O+][BH2-]1  31.9 ± 0.4  -19.0 ± 0.4
CC/C(=N/N)OC>>CC/C([O-])=N/[NH2+]C  51.8 ± 2.1  -6.1 ± 0.5
[NH2+]=NC1N=C([S-])S1>>N/N=C/N=C1SS1  7.3 ± 2.1  -32.5 ± 0.5
[NH2+]=NC1N=C([S-])S1>>NN1SC1N=C=S  5.8 ± 0.5  -29.1 ± 0.5